Lowest calculated barriers found (gas phase, no zero-point energy; relative to separate molecules; products apart, ions in contact; closed-shell steps only; machine-learned potential)

reactant: CC(C)(O)C(C)([OH2+])Br
product: CC(C)([OH2+])C(C)(O)Br
barrier: 1 ± 2 kJ/mol
reaction energy: -27 ± 2 kJ/mol

reactant: CC(C)(O)C(C)([OH2+])Br
product: Br.CC(=[OH+])C(C)(C)O
barrier: 113 ± 2 kJ/mol
reaction energy: -32 ± 2 kJ/mol

---

reactant: CSCC(=[NH2+])c1ccccc1
product: CSCC(=N)C1=C[CH+]C=CC1
barrier: 235 ± 3 kJ/mol
reaction energy: 206 ± 3 kJ/mol

reactant: CSCC(=[NH2+])c1ccccc1
product: C=C([NH3+])c1ccccc1.C=S
barrier: 239 ± 3 kJ/mol
reaction energy: 147 ± 3 kJ/mol

reactant: CSCC(=[NH2+])c1ccccc1
product: C=[S+]C/C(N)=C1\C=CC=CC1
barrier: 301 ± 4 kJ/mol
reaction energy: 240 ± 3 kJ/mol

reactant: CSCC(=[NH2+])c1ccccc1
product: C/[S+]=C\C(N)=C1C=CCC=C1
barrier: 392 ± 3 kJ/mol
reaction energy: 129 ± 4 kJ/mol

reactant: CSCC(=[NH2+])c1ccccc1
product: CSCC#[NH+].c1ccccc1
barrier: 419 ± 4 kJ/mol
reaction energy: 161 ± 3 kJ/mol

---

reactant: CCC(C)(CO)/C(Cl)=C/O
product: C=O.CC/C(C)=C(/Cl)CO
barrier: 209 ± 3 kJ/mol
reaction energy: 100 ± 3 kJ/mol

reactant: CCC(C)(CO)/C(Cl)=C/O
product: CC[C@]1(C)CO[C@H](O)[C@H]1Cl
barrier: 280 ± 3 kJ/mol
reaction energy: -51 ± 3 kJ/mol

reactant: CCC(C)(CO)/C(Cl)=C/O
product: CC[C@]1(C)CO[C@@H](O)[C@@H]1Cl
barrier: 284 ± 3 kJ/mol
reaction energy: -50 ± 3 kJ/mol

reactant: CCC(C)(CO)/C(Cl)=C/O
product: CCC(C)(C=C=O)CO.Cl
barrier: 291 ± 3 kJ/mol
reaction energy: 51 ± 3 kJ/mol

reactant: CCC(C)(CO)/C(Cl)=C/O
product: C=O.CCC(C)/C(Cl)=C/O
barrier: 393 ± 3 kJ/mol
reaction energy: 76 ± 3 kJ/mol

---

reactant: C#CC(=S)C=S.N/N=C1/[C@@H]2O[C@H]12
product: C=C=C(C=S)SN/N=C1/[C@@H]2O[C@H]12
barrier: 110 ± 4 kJ/mol
reaction energy: -86 ± 4 kJ/mol

---

reactant: C=C(C)C(CF)C(=C)N
product: C=C1C[C@](C)(N)[C@@H]1CF
barrier: 251 ± 3 kJ/mol
reaction energy: 28 ± 3 kJ/mol

reactant: C=C(C)C(CF)C(=C)N
product: C=C(C)C(=C)C(=C)N.F
barrier: 259 ± 3 kJ/mol
reaction energy: 40 ± 3 kJ/mol

reactant: C=C(C)C(CF)C(=C)N
product: C[C@H]1CCC(=N)[C@H]1CF
barrier: 311 ± 9 kJ/mol
reaction energy: -78 ± 3 kJ/mol

---

reactant: CCCC(=S)S.O=C(Br)C1=CN1
product: CCC/C(S)=[S+]/C1N/C1=C(\[O-])Br
barrier: 18 ± 4 kJ/mol
reaction energy: -25 ± 9 kJ/mol

reactant: CCCC(=S)S.O=C(Br)C1=CN1
product: CCCC(=S)SC(O)(Br)C1=CN1
barrier: 41 ± 4 kJ/mol
reaction energy: -27 ± 4 kJ/mol

reactant: CCCC(=S)S.O=C(Br)C1=CN1
product: CCCC1(S)SC2/C(=C(/[O-])Br)[NH+]21
barrier: 46 ± 4 kJ/mol
reaction energy: -90 ± 4 kJ/mol

---

reactant: C=N[C@]1(C)C[C@@]1(CN)SN
product: C/N=C(/C)C/C(=C/N)SN
barrier: 139 ± 3 kJ/mol
reaction energy: -70 ± 3 kJ/mol

reactant: C=N[C@]1(C)C[C@@]1(CN)SN
product: C/N=C(/C)C/C(=C\N)SN
barrier: 162 ± 3 kJ/mol
reaction energy: -64 ± 3 kJ/mol

reactant: C=N[C@]1(C)C[C@@]1(CN)SN
product: C[C@@]12C[C@]1(SN)CNCN2
barrier: 188 ± 3 kJ/mol
reaction energy: -47 ± 3 kJ/mol

reactant: C=N[C@]1(C)C[C@@]1(CN)SN
product: C=C(C/C(C)=N\CN)SN
barrier: 211 ± 3 kJ/mol
reaction energy: -46 ± 3 kJ/mol

reactant: C=N[C@]1(C)C[C@@]1(CN)SN
product: C=N.C=N[C@]1(C)C[C@H]1SN
barrier: 430 ± 3 kJ/mol
reaction energy: 106 ± 3 kJ/mol

---

reactant: C/C(Cl)=C/C(=N)Cl
product: CC(Cl)C(Cl)=C=N
barrier: 304 ± 2 kJ/mol
reaction energy: 66 ± 2 kJ/mol

reactant: C/C(Cl)=C/C(=N)Cl
product: C=C=CC(=N)Cl.Cl
barrier: 326 ± 2 kJ/mol
reaction energy: 128 ± 2 kJ/mol

reactant: C/C(Cl)=C/C(=N)Cl
product: N=C(Cl)[C@H]1C[C@H]1Cl
barrier: 332 ± 9 kJ/mol
reaction energy: 38 ± 2 kJ/mol

reactant: C/C(Cl)=C/C(=N)Cl
product: C[C@H](Cl)[C@H]1N=C1Cl
barrier: 353 ± 9 kJ/mol
reaction energy: 114 ± 2 kJ/mol

reactant: C/C(Cl)=C/C(=N)Cl
product: C=C(Cl)/C=C(/N)Cl
barrier: 404 ± 2 kJ/mol
reaction energy: 36 ± 2 kJ/mol